Partners for CC(C)CBr: lowest computed barriers found (gas phase, electronic energies; relative to separate molecules; products apart, ions in contact; closed-shell steps only)

| partner | products | barrier (kcal/mol) | reaction energy (kcal/mol) |
|---|---|---|---|
| borane | BCC(C)CBr.[H][H] | 19 ± 1 | 3 ± 1 |
| methylborane | CBCC(C)CBr.[H][H] | 26 ± 1 | 1 ± 1 |
| hydroxylamine | CC(C)C[NH2+]O.[Br-] | 50 ± 1 | -15 ± 1 |
| isoprene | CC(C)=CCC(Br)C(C)C | 53 ± 2 | -22 ± 1 |
| cyclopentadiene | CC(C)[C@H](Br)[C@H]1C=CCC1 | 56 ± 1 | -21 ± 1 |
| hydrogen sulfide | Br.CC(C)CS | 59 ± 1 | 1 ± 1 |
| silane | CC(C)C.[SiH3]Br | 70 ± 1 | -33 ± 1 |